Calculated barriers (gas phase, no zero-point energy; closed-shell steps only)

**CC(F)=C=C(O)C1=CC1**
→ CC#CC(=O)C1=CC1.F: barrier 140 ± 3 kJ/mol
→ C=C(F)/C=C(/O)C1=CC1: barrier 272 ± 3 kJ/mol
→ C/C(F)=C\C(O)=C1C=C1: barrier 320 ± 3 kJ/mol
→ C/C(F)=C/C(O)=C1C=C1: barrier 328 ± 3 kJ/mol

**COC(O)/N=C(/C)C(=N)N**
→ CC(=N)C(=N)N.COC=O: barrier 158 ± 3 kJ/mol
→ C/C(=N/C=O)C(=N)N.CO: barrier 191 ± 3 kJ/mol
→ C/C=N/C(O)OC.N=C=N: barrier 407 ± 3 kJ/mol

**C=NCCB(C#CCC)CC**
→ CC/C=C1\CN=CCB1CC: barrier 241 ± 9 kJ/mol
→ C#N.CCC#CB(CC)CC: barrier 332 ± 9 kJ/mol

**S[C@@]12CC[C@@H](C1)O2**
→ OC1CCC(=S)C1: barrier 178 ± 2 kJ/mol
→ C=C(S)CCC=O: barrier 186 ± 9 kJ/mol
→ C=CCCC(=O)S: barrier 209 ± 2 kJ/mol
→ CC1CCC(=S)O1: barrier 265 ± 2 kJ/mol
→ CCC1CC(=S)O1: barrier 286 ± 2 kJ/mol
→ OC1(S)CC=CC1: barrier 293 ± 2 kJ/mol

**C#CC(=C)OCCO**
→ C#CC(C)=O.C=CO: barrier 215 ± 1 kJ/mol
→ C#CC1(C)OCCO1: barrier 232 ± 1 kJ/mol
→ C=C1OCC(O)C1=C: barrier 277 ± 8 kJ/mol
→ CC1=C=COCCO1: barrier 306 ± 1 kJ/mol
→ C1COC2=C(CO1)C2: barrier 309 ± 8 kJ/mol
→ C#CC(=C)O.C=CO: barrier 311 ± 1 kJ/mol
→ C#CC#C.OCCO: barrier 336 ± 1 kJ/mol
→ C#CC1COCCO1: barrier 341 ± 1 kJ/mol
→ C#C[C-](C)/[O+]=C/CO: barrier 343 ± 8 kJ/mol

**C[C@@]1(O)[C@H](Br)[C@H](F)C1(O)O**
→ C[C@]1(O)C(=O)[C@@H](F)[C@H]1Br.O: barrier 205 ± 3 kJ/mol
→ C/C(O)=C/C(F)C(O)(O)Br: barrier 207 ± 3 kJ/mol
→ CC(=O)C(O)(O)C(F)CBr: barrier 322 ± 3 kJ/mol
→ C=C1[C@H](Br)[C@H](F)C1(O)O.O: barrier 322 ± 3 kJ/mol